Calculated reaction energies (gas phase, electronic energies; products in contact; closed-shell steps only; machine-learned potential, ±0.011 eV)

product, reaction energy (eV)

C/[O+]=C/C=C\O
C/[O+]=C/CC=O	+0.69  ([1,3] hydrogen shift)
C=CC=[OH+].C=O	+1.12  (loss of formaldehyde)